Isomers, calculated energies in kJ/mol (gas phase, no zero-point energy; best shapes found)

isomer,energy
C[C@H]1[C@@H]2CCC[C@]12C,0
C=C/C(C)=C\C(C)C,31 ± 1
C/C=C(C)\C(C)=C\C,33 ± 1
C=CC(=C)C(C)CC,42 ± 1
C=CC(C)/C(C)=C\C,51 ± 1
C=CC1(C)[C@@H](C)[C@@H]1C,74 ± 1

isomer,energy
O=C/C(O)=N/SO,0
OC1=NSOC1O,2 ± 9
O=CC(O)(O)N=S,88 ± 9

isomer,energy
CC1=C(C(C)(C)C)SC1,0
C=C(C)C(=S)C(C)(C)C,8 ± 3
CC(C)(C)C(S)=C1CC1,84 ± 3

isomer,energy
CCC(F)(F)C1=CSC(O)C1,0
CCC(F)(F)C(/C=C\O)=C/S,60 ± 3
CCC(F)(F)C1(/C=C/O)CS1,75 ± 3
CCC(F)(F)/C(C=S)=C/CO,99 ± 3
C=C/C(=C\SO)C(F)(F)CC,124 ± 3
CCC(F)(F)/C(=C/S)C1CO1,147 ± 3